Lowest calculated barriers found (gas phase, electronic energies; reactants and products apart; closed-shell steps only; from a machine-learned potential, ±0.6 kcal/mol)

Reactions of C=C(Cl)CCl.O=CCBr
- OC(CBr)C/C(Cl)=C/Cl: barrier 30.1 kcal/mol; ΔE -18.2 kcal/mol
- C=C(Cl)COC(Cl)CBr: barrier 38.4 kcal/mol; ΔE -11.2 kcal/mol
- CC(Cl)(CCl)O/C=C\Br: barrier 39.3 kcal/mol; ΔE -11.2 kcal/mol
- ClCC(Cl)CO/C=C\Br: barrier 44.0 kcal/mol; ΔE -5.9 kcal/mol
- ClCC(Cl)CO/C=C/Br: barrier 44.2 kcal/mol; ΔE -7.3 kcal/mol
- Cl/C=C(\Cl)COCCBr: barrier 45.7 kcal/mol; ΔE -5.1 kcal/mol
- CC(Cl)(CCl)C(=O)CBr: barrier 55.6 kcal/mol; ΔE -29.8 kcal/mol

---

Reactions of C/C=C(\N)C(Cl)/C=C/C
- C[C@H]1C=CC(=N)[C@@H]1C.Cl: barrier 35.1 kcal/mol; ΔE -4.7 kcal/mol
- C=C[C@]1(N)[C@@H](Cl)[C@@H]1CC: barrier 63.1 kcal/mol; ΔE 14.8 kcal/mol
- C=C[C@]1(N)[C@H](Cl)[C@H]1CC: barrier 68.0 kcal/mol; ΔE 13.7 kcal/mol
- C[C@H]1C(=N)[C@@H](Cl)C[C@H]1C: barrier 69.4 kcal/mol; ΔE -18.0 kcal/mol

---

Reactions of C=C(C#CC)SCN
- C=N.CC#CC(C)=S: barrier 38.6 kcal/mol; ΔE 20.0 kcal/mol
- C=C=C=CC.NC=S: barrier 46.3 kcal/mol; ΔE 18.2 kcal/mol
- CC1=C=C(C)SCN1: barrier 61.4 kcal/mol; ΔE 1.3 kcal/mol
- C=C=C=C(C)SCN: barrier 69.3 kcal/mol; ΔE 6.8 kcal/mol

---

Reactions of CCC[C@H](C)C[C@H](C)NC
- C=CCC(C)CCC.CN: barrier 72.1 kcal/mol; ΔE 19.6 kcal/mol
- C/C=N/C.CCCC(C)C: barrier 101.4 kcal/mol; ΔE 13.5 kcal/mol